Isomers by computed energy, kJ/mol (electronic energies, gas phase; best shapes found)

O=C1CCN/C(=C\Cl)C1 < CN1CC(=O)C/C1=C/Cl < C=N/C(=C\Cl)CC(C)=O < C=N/C(=C\Cl)CC(=C)O
0, 49 ± 3, 81 ± 3, 124 ± 3

C[C@@]12C(=N)C[C@@H]1SNC2=O < C=C(N)/C(C)=C\SN=C=O < CC1=C(N)CC1SN=C=O < CC(=C=N)C(C)SN=C=O < C=C1[C@@H]2C[C@@]1(N)N(C=O)S2 < CC1=CCC1(N)C(=O)N=S
0, 34 ± 3, 42 ± 3, 64 ± 3, 117 ± 3, 197 ± 9

NN/C=C/Cl < ClCC1NN1 < ClC1CNN1 < [NH-]/[NH+]=C/CCl
0, 17 ± 1, 31 ± 2, 46 ± 2

O=C(O)C[C@@H]1COC(=O)[C@@H]1C(=O)O < O=C(O)CC1COC(=O)C1=C(O)O < O=C[C@H](C(=O)O)[C@@H](C=O)CC(=O)O < O=C=C(C(=O)O)C(CO)CC(=O)O < O=C(O)C[C@@H]1CO[C@@]2(O)OC(=O)[C@H]12
0, 35 ± 2, 94 ± 2, 111 ± 2, 286 ± 2